Computed reactions, easiest found (gas phase, electronic energies; reactants and products apart; machine-learned potential)

reaction, barrier, reaction energy (kcal/mol)
C#CN(C)C.[SiH4] -> CN(C)[C]C[SiH3] | 32.9 ± 0.4 | -19.2 ± 0.4
C#CN(C)C.[SiH4] -> CN(C)/C=C/[SiH3] | 40.8 ± 0.4 | -52.8 ± 0.4
C#CN(C)C.[SiH4] -> CN(C)/C=C\[SiH3] | 42.1 ± 0.4 | -48.9 ± 0.4
C#CN(C)C.[SiH4] -> C.C#CN(C)[SiH3] | 82.1 ± 0.4 | -28.2 ± 0.4
C#CC#CC.[SiH4] -> C=C=C=C(C)[SiH3] | 44.1 ± 0.4 | -32.4 ± 0.4
C#CC#CC.[SiH4] -> CC=C=C=C[SiH3] | 44.9 ± 0.4 | -33.5 ± 0.4
C#CC#CC.[SiH4] -> C=C([SiH3])C#CC | 47.1 ± 0.5 | -42.0 ± 0.4
C#CC#CC.[SiH4] -> C#C/C([SiH3])=C\C | 53.8 ± 0.4 | -41.1 ± 0.4
C#C[Si](C)(C)C.[SiH4] -> C=C([SiH3])[Si](C)(C)C | 51.9 ± 2.1 | -35.9 ± 0.5
C#C[Si](C)(C)C.[SiH4] -> C[Si](C)(C)/C=C/[SiH3] | 55.4 ± 0.5 | -34.2 ± 0.5
C#C[Si](C)(C)C.[SiH4] -> C#C[SiH3].C[SiH](C)C | 64.1 ± 0.5 | +3.3 ± 0.5
C#C[Si](C)(C)C.[SiH4] -> C[Si](C)(C)C#C[SiH3].[H][H] | 70.2 ± 0.5 | -4.2 ± 0.5
C#C[Si](C)(C)C.[SiH4] -> C#C[Si](C)(C)C[SiH3].[H][H] | 78.2 ± 0.5 | +3.4 ± 0.5
C#C[Si](C)(C)C.[SiH4] -> C.C#C[Si](C)(C)[SiH3] | 81.7 ± 0.6 | -0.1 ± 0.5
C#C[SiH3].[SiH4] -> C=C([SiH3])[SiH3] | 52.0 ± 0.3 | -37.0 ± 0.3
C#C[SiH3].[SiH4] -> [SiH3]/C=C/[SiH3] | 56.9 ± 0.3 | -35.7 ± 0.3
C#C[SiH3].[SiH4] -> [H][H].[SiH3]C#C[SiH3] | 69.7 ± 0.3 | -4.0 ± 0.3
C#C[SiH3].[SiH4] -> C#C[SiH2][SiH3].[H][H] | 72.7 ± 0.3 | +4.0 ± 0.3
C#C[N+](=O)[O-].[SiH4] -> C=C=[N+]([O-])O[SiH3] | 24.7 ± 0.4 | -44.3 ± 0.4
C#CS(C)(=O)=O.[SiH4] -> C=C=S(C)(=O)O[SiH3] | 25.1 ± 0.5 | -17.7 ± 0.5
C#CS(C)(=O)=O.[SiH4] -> CS(=O)(=O)/C=C\[SiH3] | 34.4 ± 0.5 | -51.9 ± 0.5
C#CS(C)(=O)=O.[SiH4] -> C#C[SH](C)(=O)O[SiH3] | 42.2 ± 0.5 | +21.7 ± 0.5
C#CO.CN(C)C -> C=C=O.CN(C)C | -6.0 ± 0.5 | -33.6 ± 0.5
C#CC(F)(F)F.CN(C)C -> C=C(CN(C)C)C(F)(F)F | 45.5 ± 0.7 | -45.9 ± 0.7
C#CC(F)(F)F.CN(C)C -> CC#CC(F)(F)F.CNC | 82.8 ± 0.7 | -10.7 ± 0.7